Calculated reaction energies (electronic energies, gas phase; products apart; closed-shell steps only; ±0.5 kcal/mol)

# C=C[C@@]1(CF)C[C@@H]1C

| product | reaction energy (kcal/mol) | kind |
|---|---|---|
| C=C(C)/C(=C\C)CF | -9 |  |

# CCC(O)C1=NC=CC1

| product | reaction energy (kcal/mol) | kind |
|---|---|---|
| CC[C@@H](O)[C@@H]1C=CC=N1 | +2 | [1,5] hydrogen shift |
| CC[C@@H](O)[C@H]1C=CC=N1 | +1 | [1,5] hydrogen shift |
| CCC(O)C1=CCC=N1 | +2 | [1,5] hydrogen shift |
| C[C@@H]1[C@@H](O)[C@]12CCC=N2 | +14 |  |
| C/C=C/C1=NC=CC1.O | +12 | loss of water |
| CC/C(O)=C1/CC=CN1 | +9 | [1,3] hydrogen shift |

# N#CCC1CO1

| product | reaction energy (kcal/mol) | kind |
|---|---|---|
| N#C/C=C\CO | -11 |  |
| N#C/C=C/CO | -12 |  |
| C=[O+][CH-]CC#N | +45 | ring opening |
| CC(=O)CC#N | -28 |  |
| N#CCCC=O | -23 |  |
| C=C=NCC=O | +10 |  |
| C=CCOC#N | +6 |  |
| N=C=CC1CO1 | +25 |  |
| N#CC1COC1 | +1 |  |
| N=C1C[C@@H]2O[C@H]12 | +26 |  |